Calculated reaction path (electronic energies, gas phase; ±3 kJ/mol)

Nc1ccc([N+](=O)[O-])cc1 → Nc1ccc(ON=O)cc1 ([1,2] shift of a group)

Start (Å)
C 0.01 1.40 -0.07
C 0.27 0.63 -1.19
C 0.24 -0.76 -1.08
C -0.04 -1.38 0.13
C -0.29 -0.60 1.25
C -0.28 0.80 1.16
N 0.50 -1.57 -2.26
O 0.73 -1.00 -3.31
O 0.46 -2.79 -2.13
N -0.49 1.57 2.29
H 0.04 2.48 -0.14
H 0.49 1.08 -2.14
H -0.05 -2.46 0.18
H -0.51 -1.08 2.19
H -1.00 1.13 3.03
H -0.78 2.52 2.12

Saddle point (Å), 282 kJ/mol above the start
C -0.46 -0.76 1.15
C 0.02 -1.48 0.07
C 0.43 -0.76 -1.05
C 0.36 0.62 -1.13
C -0.12 1.31 -0.02
C -0.53 0.64 1.12
N 1.40 -1.49 -2.17
O 0.15 -1.52 -2.62
O 2.29 -1.09 -2.89
N -1.07 1.33 2.20
H -0.79 -1.29 2.03
H 0.08 -2.55 0.09
H 0.70 1.13 -2.02
H -0.17 2.39 -0.06
H -0.99 0.86 3.09
H -0.79 2.30 2.27

Product (Å), 19 kJ/mol from the start
C -0.56 -0.74 1.09
C -0.09 -1.37 -0.06
C 0.29 -0.60 -1.15
C 0.21 0.78 -1.10
C -0.26 1.40 0.05
C -0.65 0.65 1.15
N 2.16 -1.52 -2.20
O 0.73 -1.22 -2.31
O 2.54 -2.04 -3.17
N -1.18 1.27 2.29
H -0.87 -1.34 1.94
H -0.03 -2.44 -0.12
H 0.51 1.36 -1.96
H -0.33 2.48 0.08
H -1.08 0.74 3.14
H -0.87 2.22 2.42

Bond lengths, start to saddle to product (Å; atoms in order): C3-N7 1.46, 1.65, 2.34; C3-O8 2.30, 1.77, 1.39